Isomers by computed energy, eV (gas phase, no zero-point energy; best shapes found)

| isomer | energy |
|---|---|
| C#CC(F)=P(C)(C)F | 0.00 |
| C#CC(F)(F)P(C)C | 0.08 ± 0.02 |
| CP(C)C(F)=C=CF | 0.27 ± 0.02 |
| CP(C)C1(F)C=C1F | 0.93 ± 0.02 |
| C[P+]1(C)C=[C-]C1(F)F | 1.44 ± 0.02 |

---

| isomer | energy |
|---|---|
| C#CC(=O)C(=C)N=C | 0.00 |
| C#CC(=O)C1=NCC1 | 0.15 ± 0.02 |
| C#C/C(O)=C1/CC=N1 | 0.54 ± 0.02 |
| C=C1C(=O)C12CC=N2 | 1.01 ± 0.02 |

---

| isomer | energy |
|---|---|
| C[C@@]1(C=O)CC(=O)[C@H]1CCN | 0.00 |
| CC(C=O)(C=C=O)CCCN | 0.23 ± 0.03 |
| CC1(C=O)CC(O)=C1CCN | 0.55 ± 0.03 |
| CC(=C=O)C/C(O)=C\CCN | 0.56 ± 0.03 |

---

| isomer | energy |
|---|---|
| CCC(O)/C(Cl)=C\C/C=N/C | 0.00 |
| C=NCC/C=C(/Cl)C(O)CC | 0.04 ± 0.03 |
| CCC1=C(Cl)CCCN(C)O1 | 1.00 ± 0.03 |
| CCC1ON(C)CCC=C1Cl | 1.16 ± 0.03 |

---

| isomer | energy |
|---|---|
| CC1=CC(O)/C(=N/S)CO1 | 0.00 |
| C/C=C1/OC/C(=N\S)C1O | 0.29 ± 0.03 |
| CC#CC(O)/C(CO)=N/S | 1.26 ± 0.03 |
| CC#CC(O)/C(CO)=[NH+]/[S-] | 1.29 ± 0.03 |
| C/C=C1/OC1/C(CO)=N/S | 1.53 ± 0.03 |
| C/C=C1\[C@@H](O)[C@@]1(CO)N=S | 2.15 ± 0.09 |

---

| isomer | energy |
|---|---|
| CC(N)(C=O)OC=S | 0.00 |
| NC(O)(C=O)CC=S | 0.12 ± 0.02 |
| N[C@@]1(C=O)C[C@H](S)O1 | 0.45 ± 0.02 |

---

| isomer | energy |
|---|---|
| CN1C(=O)CC(Cl)/C1=C\Br | 0.00 |
| C=C/C(=C\Br)N(C)C(=O)Cl | 0.98 ± 0.03 |
| CN(C(=O)Cl)C1=CCC1Br | 1.09 ± 0.03 |
| C=C/C(=N\C)C(Br)C(=O)Cl | 1.28 ± 0.03 |
| C/N=C(\Cl)OCC=C=CBr | 2.54 ± 0.03 |
| C/N=C(/Cl)OCC=C=CBr | 2.76 ± 0.03 |
| CN1C2=CC[C@@]1(Cl)O[C@H]2Br | 3.73 ± 0.03 |

---

| isomer | energy |
|---|---|
| CS/C([O-])=C/OC(C)=O | 0.00 |
| CS/C(O)=[C-]/OC(C)=O | 1.84 ± 0.03 |
| [CH2-][SH+]/C([O-])=C/OC(C)=O | 2.27 ± 0.03 |

---

| isomer | energy |
|---|---|
| CC1=C(C)N(C)C1=O | 0.00 |
| C=C(NC)C(C)=C=O | 0.15 ± 0.02 |
| C=C=C(C)/C(O)=N/C | 0.43 ± 0.03 |
| C=C1C(C)=C(O)N1C | 0.92 ± 0.02 |

---

| isomer | energy |
|---|---|
| C#CCC/C=C(\C)C=C | 0.00 |
| C=C=CC(C)(C=C)C=C | 0.26 ± 0.02 |
| C=C=C[C@]1(C)[C@@H]2CC[C@@H]21 | 0.62 ± 0.02 |